Computed reactions, easiest found (gas phase, no zero-point energy; products apart; from a machine-learned potential, ±0.6 kcal/mol)

{
 "reactant": "C=N/C(=C\\C)C(=O)OC",
 "reactions_kcal_mol": [
  {
   "product": "C=C/C(=N\\C)C(=O)OC",
   "barrier": 39.5,
   "reaction_energy": 4.6,
   "type": "[1,5] hydrogen shift"
  },
  {
   "product": "COC(=O)C1=NCC1C",
   "barrier": 44.1,
   "reaction_energy": 5.1,
   "type": "ring closure (ring of 4)"
  },
  {
   "product": "C#[N+]/C(CC)=C(\\[O-])OC",
   "barrier": 61.3,
   "reaction_energy": 23.9,
   "type": "[1,4] hydrogen shift"
  },
  {
   "product": "COC(=O)C1=NCCC1",
   "barrier": 68.5,
   "reaction_energy": -18.4
  },
  {
   "product": "C=C/C(N=C)=C(\\O)OC",
   "barrier": 75.3,
   "reaction_energy": 29.1,
   "type": "[1,5] hydrogen shift"
  }
 ]
}
{
 "reactant": "C=NP(CO)C(N)F",
 "reactions_kcal_mol": [
  {
   "product": "C=NP(C=N)CO.F",
   "barrier": 40.2,
   "reaction_energy": 13.6,
   "type": "loss of hydrogen fluoride"
  },
  {
   "product": "C/N=P/C(N)F.C=O",
   "barrier": 47.5,
   "reaction_energy": 25.1,
   "type": "loss of formaldehyde"
  },
  {
   "product": "C=[NH+][P-]CO.N=CF",
   "barrier": 49.0,
   "reaction_energy": 37.5
  },
  {
   "product": "OCP1NCNC1F",
   "barrier": 53.4,
   "reaction_energy": -10.1
  },
  {
   "product": "C/N=P/CO.N=CF",
   "barrier": 53.6,
   "reaction_energy": 19.9
  }
 ]
}
{
 "reactant": "CNC(C)(NC)C(C)(C)F",
 "reactions_kcal_mol": [
  {
   "product": "C=C(C)C(C)(NC)NC.F",
   "barrier": 53.8,
   "reaction_energy": 16.6,
   "type": "loss of hydrogen fluoride"
  },
  {
   "product": "C.C/N=C(\\NC)C(C)(C)F",
   "barrier": 83.4,
   "reaction_energy": 5.3,
   "type": "loss of methane"
  },
  {
   "product": "CNC(C)(C)C(C)(F)NC",
   "barrier": 112.1,
   "reaction_energy": -6.8
  }
 ]
}
{
 "reactant": "CC[SiH2]C(N)(CC)N1CO1",
 "reactions_kcal_mol": [
  {
   "product": "CC[SiH2]OC/N=C(/N)CC",
   "barrier": 25.2,
   "reaction_energy": -81.3
  },
  {
   "product": "C=[N+]([O-])C(N)(CC)[SiH2]CC",
   "barrier": 47.8,
   "reaction_energy": -12.6,
   "type": "ring opening"
  }
 ]
}